Isomers by computed energy, kcal/mol (gas phase, no zero-point energy; best shapes found; machine-learned potential, ±0.4 kcal/mol)

CCC(CC=O)OC(C)C  0.0
CCCOC(CC)CC=O  2.5
CCCOC(C=O)CCC  4.2
CCCOC(/C=C/O)CC  11.0